Calculated start, saddle point and product (gas phase, electronic energies; ±0.7 kcal/mol)

CCCC(Cl)c1ccco1 → CC/C=C/c1ccco1.Cl (loss of hydrogen chloride)

Reactant (Å):
C -0.842 -0.037 -0.417
C 0.065 -0.645 0.640
Cl -0.828 -0.787 2.212
C -2.063 -0.881 -0.743
C -2.908 -0.251 -1.841
C 1.315 0.113 0.855
C 2.614 -0.270 0.932
C 3.371 0.923 1.162
C 2.468 1.932 1.209
O 1.208 1.460 1.019
H -1.142 0.960 -0.089
H -0.235 0.094 -1.318
H 0.330 -1.667 0.379
H -2.663 -1.012 0.158
H -1.740 -1.879 -1.051
H -2.332 -0.122 -2.757
H -3.774 -0.868 -2.074
H -3.269 0.730 -1.535
H 2.983 -1.277 0.841
H 4.436 1.015 1.279
H 2.554 2.992 1.359

Transition state (Å), 46.7 kcal/mol above it:
C -0.889 0.005 -0.370
C 0.244 -0.602 0.241
Cl -1.219 0.031 2.603
C -1.965 -0.908 -0.934
C -3.162 -0.105 -1.417
C 1.469 0.021 0.453
C 2.599 -0.396 1.134
C 3.519 0.662 1.075
C 2.893 1.659 0.372
O 1.668 1.292 -0.017
H -1.280 0.360 0.688
H -0.663 0.894 -0.953
H 0.149 -1.599 0.653
H -2.270 -1.599 -0.146
H -1.561 -1.504 -1.756
H -2.874 0.573 -2.221
H -3.946 -0.759 -1.794
H -3.577 0.491 -0.604
H 2.708 -1.347 1.625
H 4.507 0.706 1.496
H 3.201 2.649 0.089

Product (Å), at 10.0 kcal/mol:
C -0.622 -0.263 -0.876
C 0.295 -0.695 0.004
Cl -1.833 0.599 2.576
C -1.858 -1.021 -1.245
C -3.123 -0.179 -1.107
C 1.499 0.016 0.365
C 2.494 -0.274 1.249
C 3.419 0.814 1.190
C 2.916 1.680 0.279
O 1.748 1.214 -0.238
H -1.175 0.340 1.503
H -0.466 0.693 -1.364
H 0.159 -1.649 0.500
H -1.931 -1.921 -0.631
H -1.767 -1.353 -2.282
H -3.060 0.717 -1.725
H -3.999 -0.744 -1.423
H -3.278 0.135 -0.075
H 2.552 -1.153 1.865
H 4.329 0.935 1.750
H 3.248 2.630 -0.098

Changing bonds at start, saddle and product (Å; atoms numbered as listed): C1–H11 1.09, 1.18, 2.52; C2–Cl3 1.81, 2.85, 3.58; Cl3–H11 2.91, 1.94, 1.28